Calculated reactions (gas phase, electronic energies; relative to separate molecules; machine-learned potential)

Start: CC[C@H](C=O)[C@@H](S)SC

| product | barrier (kJ/mol) | kind |
|---|---|---|
| CCC(C=O)C=S.CS | 159 ± 3 | loss of methanethiol |
| CCCC=O.CSC=S | 336 ± 3 |  |

Start: C=CC(=C)N(C)N(C)[SiH3]

| product | barrier (kJ/mol) | kind |
|---|---|---|
| C/C=C1\C[SiH2]N(C)N1C | 199 ± 3 |  |
| C/C=C1/C[SiH2]N(C)N1C | 250 ± 3 |  |
| C=C=CC.C=NN(C)[SiH3] | 296 ± 3 |  |
| C=CC(=C)N=C.CN[SiH3] | 325 ± 3 |  |
| C=C1CC[SiH2]N(C)N1C | 348 ± 3 |  |
| C=C1C(C)CN([SiH3])N1C | 381 ± 3 |  |

Start: SC1OCC=C1Br

| product | barrier (kJ/mol) | kind |
|---|---|---|
| OC/C=C(/Br)C=S | 161 ± 2 |  |
| Brc1ccoc1.S | 175 ± 2 | loss of hydrogen sulfide |
| SC1COC=C1Br | 193 ± 2 | [1,3] shift of a group |
| Br[C@]12CCO[C@H]1S2 | 239 ± 2 |  |
| C=CC(S)(Br)C=O | 245 ± 2 |  |
| S=C1OCC=C1Br.[H][H] | 338 ± 2 | loss of hydrogen |
| S=COC/C=C/Br | 348 ± 2 |  |

Start: N=CN(CN)C(O)C=S

| product | barrier (kJ/mol) | kind |
|---|---|---|
| N/C=N/CN.O=CC=S | 79 ± 3 |  |
| C=N.N/C=N/C(O)C=S | 203 ± 3 |  |
| N/C=N\CN.O=CC=S | 236 ± 3 |  |
| N=CNCN.O=CC=S | 245 ± 3 |  |
| N=C=NCN.O/C=C\S | 275 ± 3 |  |
| N=CN(C=C=S)CN.O | 299 ± 3 | loss of water |

Start: BC(=C=O)OC.OC1=CCOP1

| product | barrier (kJ/mol) | kind |
|---|---|---|
| B/C(OC)=C(\O)C1COPC1=O | 44 ± 4 | addition |
| COC([BH2-]C1COPC1=O)=C=[OH+] | 69 ± 4 | addition |
| B[C@H](OC)C(=O)[C@H]1COP=C1O | 81 ± 4 | addition |

Start: O=C(S)CF

| product | barrier (kJ/mol) | kind |
|---|---|---|
| OC(=S)CF | 136 ± 2 | [1,3] hydrogen shift |
| O/C(S)=C/F | 297 ± 1 | [1,3] hydrogen shift |
| O=C=CF.S | 320 ± 2 | loss of hydrogen sulfide |
| C=C=O.FS | 410 ± 2 | loss of ketene |